Easiest computed reactions found for O=C=NCCO, by partner (electronic energies, gas phase; relative to separate molecules; closed-shell steps only; ±0.7 kcal/mol)

| partner | products | barrier (kcal/mol) | reaction energy (kcal/mol) |
|---|---|---|---|
| hydrogen bromide | O=C(Br)NCCO | 16.9 | -16.8 |
| vinyl alcohol | O=CCC(=O)NCCO | 20.4 | -28.6 |
| phosphaethene | O=C1CPN1CCO | 25.6 | -31.6 |
| 2-methoxybutadiene | COC1=CCN(CCO)C(=O)C1 | 27.5 | -34.3 |
| furan | OCC/N=C1/O[C@H]2C=C[C@@H]1O2 | 39.0 | +20.2 |
| 1,3-butadiene | O=C1CC=CCN1CCO | 40.8 | -32.6 |
| N,N-dimethylvinylamine | CN(C)CCOCCN=C=O | 62.0 | -10.6 |